Isomers by computed energy, kJ/mol (gas phase, electronic energies; best shapes found; ±2 kJ/mol)

C[C@@H]1SC(=O)[C@@H](F)S1 < C=CSC(=O)C(F)S < C=CS[C@@]1(O)S[C@@H]1F < C=CS/C(O)=C(\F)S < C=C[SH+]C(=O)C(F)[S-]
0, 86, 158, 162, 265

C=C1C(=S)C[C@@]2(Br)C[C@@H]1[C@@H]2C < C=C1C(=S)C[C@@H]2[C@@H](Br)[C@@H](C)[C@H]12 < C=C(S)C(=C)[C@@H]1C=C(Br)[C@H]1C
0, 6, 115